Computed reactions and barriers (gas phase, electronic energies; relative to separate molecules; products apart, ions in contact; closed-shell steps only)

C=C(CCl)[C:1](=O)[C:2](=O)[Cl:3] → C=C(CCl)[C:1](=O)[Cl:3].[O+]#[C-:2] (loss of carbon monoxide): broken C1-C2, C2-Cl3; formed C1-Cl3; ΔE -2.3 ± 0.6 kcal/mol   barrier 34.7 ± 0.6 kcal/mol

O=[C:2](C(CCl)=[CH2:1])[C:3](=O)[Cl:4] → O=[C:2]=C(CCl)[CH2:1][Cl:4].[O+]#[C-:3] (loss of carbon monoxide): broken C2-C3, C3-Cl4; formed C1-Cl4; ΔE 8.1 ± 0.6 kcal/mol   barrier 42.6 ± 0.6 kcal/mol

O=C(Cl)C(C(CCl)=[CH2:1])=[O:2] → O=C(Cl)C1=C(CCl)[CH2:1][O:2]1 (ring closure (ring of 4)): formed C1-O2; ΔE 21.9 ± 0.6 kcal/mol   barrier 51.3 ± 0.6 kcal/mol

O=C(C(CCl)=[CH2:1])[C:2](Cl)=[O:3] → O=C1C(CCl)=[CH:1][O:3][CH:2]1Cl (rearrangement): broken C1-H4; formed C1-O3, C2-H4; ΔE -1.8 ± 0.6 kcal/mol   barrier 96.6 ± 2.1 kcal/mol

C[C@@H](O)[C@@H]1C[CH2:1][C:2]1=[NH:3] → C[C@@H](O)[C@H](C[CH3:1])[C:2]#[N:3] (rearrangement): broken C1-C2, N3-H4; formed C1-H4; ΔE -20.1 ± 0.6 kcal/mol   barrier 86.1 ± 0.6 kcal/mol

C[C@@H](O)[C@@H:1]1CC[C:2]1=[NH:3] → CC(O)[CH2:1]CC[C:2]#[N:3] (rearrangement): broken C1-C2, N3-H4; formed C1-H4; ΔE -19.4 ± 0.6 kcal/mol   barrier 86.2 ± 0.6 kcal/mol

C[C@@H:1]([OH:2])[C@@H:3]1CCC1=N → C[CH:1]=[O:2].N=C1CC[CH2:3]1 (loss of acetaldehyde): broken C1-C3, O2-H4; formed C3-H4; ΔE 18.3 ± 0.6 kcal/mol   barrier 90.8 ± 0.6 kcal/mol

C[S+](C)[CH2-:2].C[SH:1] → C[S+](C)[CH3:2].C[S-:1] (hydrogen transfer between molecules): broken S1-H3; formed H3-C2; ΔE -8.3 ± 0.5 kcal/mol   barrier 3.0 ± 0.4 kcal/mol

C[S+](C)[CH2-:3].[CH3:1][SH:2] → C[S+](C)[CH2:3][CH3:1].[SH-:2] (substitution at carbon): broken C1-S2; formed C1-C3; ΔE -20.1 ± 0.5 kcal/mol   barrier 62.4 ± 0.4 kcal/mol